Isomers, calculated energies in kcal/mol (gas phase, no zero-point energy; best shapes found; from a machine-learned potential, ±0.5 kcal/mol)

C[C@@H]1CN(C)[C@@H](C)CS1 < C[C@@H]1CN(C)[C@@H](C)[C@H]1S < CCCN(C)C(C)C=S < C=CCN(C)C(C)CS < CC1C[NH+](C)C(C)[CH-]S1
0.0, 3.2, 22.8, 25.4, 66.5

N#CCCC(C=O)[N+](=O)[O-] < N#CCCC(C=O)ON=O < N#CCC/C(C=O)=[N+](/[O-])O
0.0, 0.3, 6.1

N[C@@H]1CCC[C@H]1O < CCCC(N)C=O < NCCCCC=O < CCC/C(N)=C\O
0.0, 6.5, 8.4, 14.8

CC[C@@H]1C[C@@H](C)CC1=O < CCC1=COC(C)(C)C1 < CCC1=COCC(C)C1 < CCC1C=C(C)COC1 < C=C(C)CC(C=O)CC
0.0, 14.5, 16.8, 20.5, 21.9